Calculated reactions (gas phase, no zero-point energy; relative to separate molecules; machine-learned potential, ±0.5 kcal/mol)

From CC(=O)OCC(=O)OC(C)=O.CO

| product | barrier (kcal/mol) | kind |
|---|---|---|
| CC(=O)OC(=O)CO.COC(C)=O | 40.5 |  |
| C.COC(=O)OC(=O)COC(C)=O | 75.1 |  |
| CC(=O)OC(=O)COC(C)(O)CO | 81.2 | addition |